Lowest calculated barriers found (electronic energies, gas phase; reactants and products apart; closed-shell steps only)

{
 "reactant": "C=C(Br)C(N)(C#N)OC",
 "reactions_kj_mol": [
  {
   "product": "C/C(Br)=C(/N)C#N.C=O",
   "barrier": 174,
   "reaction_energy": 11,
   "error": 3,
   "type": "loss of formaldehyde"
  },
  {
   "product": "C/C(Br)=C(\\N)C#N.C=O",
   "barrier": 207,
   "reaction_energy": 29,
   "error": 3,
   "type": "loss of formaldehyde"
  },
  {
   "product": "C=CBr.COC(=N)C#N",
   "barrier": 352,
   "reaction_energy": 54,
   "error": 3
  },
  {
   "product": "C#CBr.COC(N)=C=N",
   "barrier": 381,
   "reaction_energy": 323,
   "error": 3
  }
 ]
}

---

{
 "reactant": "C[C@@H](NN)O[C@@](C)(C=N)C=O",
 "reactions_kj_mol": [
  {
   "product": "C[C@@H]1O[C@@](C)(C=N)[C@H](O)N1N",
   "barrier": 115,
   "reaction_energy": -51,
   "error": 3
  },
  {
   "product": "C#N.C/C(=C\\O)OC(C)NN",
   "barrier": 166,
   "reaction_energy": 71,
   "error": 3,
   "type": "loss of hydrogen cyanide"
  },
  {
   "product": "C/C(C=O)=C\\N.CC(=O)NN",
   "barrier": 229,
   "reaction_energy": -95,
   "error": 3
  }
 ]
}

---

{
 "reactant": "NNCON",
 "reactions_kj_mol": [
  {
   "product": "NO.[CH2-][NH+]=N",
   "barrier": 208,
   "reaction_energy": 131,
   "error": 2
  },
  {
   "product": "C=NN.NO",
   "barrier": 242,
   "reaction_energy": 44,
   "error": 2
  },
  {
   "product": "N.N=CON",
   "barrier": 335,
   "reaction_energy": -82,
   "error": 2,
   "type": "loss of ammonia"
  }
 ]
}

---

{
 "reactant": "CC(S)/C=C\\F.CON=C=S",
 "reactions_kj_mol": [
  {
   "product": "CO/N=C(/S)C(F)/C=C(\\C)S",
   "barrier": 99,
   "reaction_energy": -104,
   "error": 3,
   "type": "addition"
  }
 ]
}

---

{
 "reactant": "C=CC(=C)OC.NC(=O)/C=C/CCl",
 "reactions_kj_mol": [
  {
   "product": "C=C(OC)[C@@H](C)[C@H](/C=C/Cl)C(N)=O",
   "barrier": 147,
   "reaction_energy": -94,
   "error": 4,
   "type": "addition"
  }
 ]
}

---

{
 "reactant": "FC(F)/C=C/CCl.NN",
 "reactions_kj_mol": [
  {
   "product": "NNC(CCl)CC(F)F",
   "barrier": 172,
   "reaction_energy": -104,
   "error": 3,
   "type": "addition"
  },
  {
   "product": "F.NNC(F)/C=C/CCl",
   "barrier": 268,
   "reaction_energy": -34,
   "error": 3
  }
 ]
}

---

{
 "reactant": "CCC[C@@H]1O[C@H]1CN",
 "reactions_kj_mol": [
  {
   "product": "CCCC(C=O)CN",
   "barrier": 249,
   "reaction_energy": -79,
   "error": 9
  },
  {
   "product": "CCCCC(=O)CN",
   "barrier": 252,
   "reaction_energy": -100,
   "error": 9
  },
  {
   "product": "CCCC(=O)CCN",
   "barrier": 259,
   "reaction_energy": -108,
   "error": 9
  },
  {
   "product": "CC/C=C/C(O)CN",
   "barrier": 263,
   "reaction_energy": -47,
   "error": 2
  },
  {
   "product": "CC/C=C\\C(O)CN",
   "barrier": 268,
   "reaction_energy": -41,
   "error": 2
  },
  {
   "product": "CCCC(O)/C=C\\N",
   "barrier": 272,
   "reaction_energy": -61,
   "error": 2
  },
  {
   "product": "CCCCOC1CN1",
   "barrier": 394,
   "reaction_energy": 40,
   "error": 2
  },
  {
   "product": "C=N.CCCC1CO1",
   "barrier": 404,
   "reaction_energy": 108,
   "error": 2
  }
 ]
}

---

{
 "reactant": "Cl.FC(F)(F)/C=C/CCl",
 "reactions_kj_mol": [
  {
   "product": "FC(F)(F)CC(Cl)CCl",
   "barrier": 176,
   "reaction_energy": -84,
   "error": 3,
   "type": "addition"
  },
  {
   "product": "FC(F)(F)C(Cl)CCCl",
   "barrier": 210,
   "reaction_energy": -79,
   "error": 3,
   "type": "addition"
  }
 ]
}

---

{
 "reactant": "C=C/C=C/OC.O/C=C\\CCl",
 "reactions_kj_mol": [
  {
   "product": "CO[C@@H]1C=CC[C@H](CCl)[C@@H]1O",
   "barrier": 123,
   "reaction_energy": -166,
   "error": 3,
   "type": "[4+2] cycloaddition"
  }
 ]
}

---

{
 "reactant": "CC(C)(C)/C=C/CCl.[SiH4]",
 "reactions_kj_mol": [
  {
   "product": "CC(C)(C)CC([SiH3])CCl",
   "barrier": 238,
   "reaction_energy": -108,
   "error": 3,
   "type": "addition"
  },
  {
   "product": "CC(C)(C)C([SiH3])CCCl",
   "barrier": 272,
   "reaction_energy": -105,
   "error": 3,
   "type": "addition"
  },
  {
   "product": "CC(C)(C)/C([SiH3])=C/CCl.[H][H]",
   "barrier": 332,
   "reaction_energy": 35,
   "error": 3
  },
  {
   "product": "CC(C)(/C=C/CCl)C[SiH3].[H][H]",
   "barrier": 341,
   "reaction_energy": 31,
   "error": 3
  }
 ]
}

---

{
 "reactant": "C#N.N#CC/C=C/CCl",
 "reactions_kj_mol": [
  {
   "product": "N#C/C=C\\C(C=N)CCl",
   "barrier": 145,
   "reaction_energy": -41,
   "error": 3,
   "type": "addition"
  },
  {
   "product": "N#C/C=C/C(C=N)CCl",
   "barrier": 148,
   "reaction_energy": -37,
   "error": 3,
   "type": "addition"
  },
  {
   "product": "C=NC(/C=C\\C#N)CCl",
   "barrier": 178,
   "reaction_energy": -12,
   "error": 3,
   "type": "addition"
  },
  {
   "product": "C=NC(/C=C\\Cl)CC#N",
   "barrier": 180,
   "reaction_energy": -6,
   "error": 3,
   "type": "addition"
  },
  {
   "product": "[C-]#[N+]C(CC#N)CCCl",
   "barrier": 294,
   "reaction_energy": -32,
   "error": 3,
   "type": "addition"
  }
 ]
}

---

{
 "reactant": "C=C(C)/C=C/CCl.C=CC=C",
 "reactions_kj_mol": [
  {
   "product": "C=C[C@@H]1CC(C)=C[C@H](CCl)C1",
   "barrier": 91,
   "reaction_energy": -170,
   "error": 3,
   "type": "[4+2] cycloaddition"
  },
  {
   "product": "C=C[C@@H]1CC(C)=C[C@@H](CCl)C1",
   "barrier": 103,
   "reaction_energy": -170,
   "error": 3,
   "type": "[4+2] cycloaddition"
  }
 ]
}